Ring closure (ring of 6), calculated barrier (gas phase, electronic energies; closed-shell steps only; from a machine-learned potential)

barrier in kcal/mol
C#C/N=C(/O)C(=C)C#C → C#CC1=C(O)N=C=CC1: 32.6 ± 0.6
C#CC(=[NH2+])C[N+](=O)[O-] → NC1=C=CO[N+](=O)C1: 46.0 ± 2.1
C=CC(=C=C=O)CC → CCC1=CCOC#C1: 62.6 ± 0.3
C=C=C=C(CC)C(=C)CC → CCC1=C(CC)CCC#C1: 48.3 ± 0.4
C=N/C=C([SiH3])\C(=C/Cl)NC → CNC1=C([SiH3])C=NCC1Cl: 20.6 ± 0.7
C=C(C)C(=[NH2+])Cc1ccc(N)cc1 → CC1=C(N)CC2=C[CH+]C(N)=CC2C1: 42.3 ± 1.0